Calculated relative energies of isomers, kcal/mol (gas phase, no zero-point energy; best shapes found; from a machine-learned potential)

CC1=CNNC(=N)C2(CO2)N1 < C/C(C=N)=[NH+]/[C-]1CONC1=N < Cc1c[nH][nH]c2c([nH]1)CON2 < Cc1c[nH][n-]c2c([nH]1)CO[NH2+]2
0.0, 23.0 ± 0.8, 28.4 ± 0.8, 61.1 ± 0.8

C#CNN=C < [C-]1=CCN=[NH+]1 < C=NN1C=C1
0.0, 9.4 ± 0.4, 31.6 ± 0.3

C=CC(=C)/C(F)=C(\C)CS < C=C/C(C)=C(\F)C(=C)CS < C=CC1=C(F)C(C)(CS)C1 < C=CC(=C)[C@]1(F)C[C@@H]1CS
0.0, 0.1 ± 0.7, 3.7 ± 0.7, 10.6 ± 0.7

CC[C@H](O)[C@@H]1CONC(=N)C1 < C/C=C(/O)C1(N)CCCON1 < CC[C@]1(O)[C@@H]2CON[C@@]1(N)C2
0.0, 5.8 ± 0.8, 15.0 ± 0.8